Easiest reactions found, calculated (electronic energies, gas phase; reactants and products apart)

reactant: CC1=CC2NC2=C1C
product: CC1=C(C)C2NC2=C1
reaction energy: +6 ± 2 kJ/mol
barrier: 163 ± 2 kJ/mol

reactant: C[C@H]1CC=C(C(N)=C=S)[C@@H]1Cl
product: CC1C=CC(C(N)=C=S)=C1.Cl
reaction energy: +70 ± 3 kJ/mol
barrier: 176 ± 3 kJ/mol

reactant: C[C@H]1CC=C(C(N)=C=S)[C@@H]1Cl
product: C[C@H]1CC=C(C(=N)C=S)[C@@H]1Cl
reaction energy: -27 ± 3 kJ/mol
barrier: 222 ± 9 kJ/mol

reactant: C[C@H]1CC=C(C(N)=C=S)[C@@H]1Cl
product: C[C@H]1CC/C(=C(\[NH-])C#[S+])[C@@H]1Cl
reaction energy: +168 ± 9 kJ/mol
barrier: 264 ± 3 kJ/mol

reactant: C[C@H]1CC=C(C(N)=C=S)[C@@H]1Cl
product: C[C@H]1C=CC(=C=C=S)[C@@H]1Cl.N
reaction energy: +91 ± 3 kJ/mol
barrier: 357 ± 3 kJ/mol

reactant: C=CC(N)(C#CF)CC
product: C=C.C=CC(N)=C=CF
reaction energy: +20 ± 3 kJ/mol
barrier: 213 ± 3 kJ/mol

reactant: C=CC(N)(C#CF)CC
product: CC[C@]1(N)C2=C(F)C[C@@H]21
reaction energy: +80 ± 3 kJ/mol
barrier: 238 ± 9 kJ/mol

reactant: C=CC(N)(C#CF)CC
product: C/C=C(/N)C#CF.C=C
reaction energy: +79 ± 3 kJ/mol
barrier: 239 ± 3 kJ/mol

reactant: C=CC(N)(C#CF)CC
product: C#C.CCC(N)=C=CF
reaction energy: +77 ± 3 kJ/mol
barrier: 243 ± 3 kJ/mol

reactant: C=CC(N)(C#CF)CC
product: C#CF.C=CC(=N)CC
reaction energy: +63 ± 3 kJ/mol
barrier: 265 ± 3 kJ/mol

reactant: C=CC(N)(C#CF)CC
product: C=C.CCC(=N)C#CF
reaction energy: +71 ± 3 kJ/mol
barrier: 430 ± 3 kJ/mol

reactant: C=CCN=N.CNCC(=N)F
product: C=C/C=N\NC(N)(F)CNC
reaction energy: -105 ± 3 kJ/mol
barrier: 152 ± 3 kJ/mol

reactant: C=CCN=N.CNCC(=N)F
product: CN/C=C(/F)NC(C)CN=N
reaction energy: -39 ± 3 kJ/mol
barrier: 170 ± 3 kJ/mol

reactant: CC1CCOC(=O)C1=O
product: CC1CCOC1=O.[C-]#[O+]
reaction energy: -25 ± 2 kJ/mol
barrier: 208 ± 2 kJ/mol

reactant: CC1CCOC(=O)C1=O
product: C=CC(C)C(=O)C(=O)O
reaction energy: +13 ± 2 kJ/mol
barrier: 282 ± 2 kJ/mol

reactant: CC1CCOC(=O)C1=O
product: CC(CC=O)C(=O)C=O
reaction energy: +66 ± 2 kJ/mol
barrier: 289 ± 2 kJ/mol

reactant: CC1CCOC(=O)C1=O
product: CC1=C(O)C(=O)OCC1
reaction energy: -28 ± 2 kJ/mol
barrier: 310 ± 2 kJ/mol

reactant: CC1CCOC(=O)C1=O
product: CC(CC=O)C(O)=C=O
reaction energy: +149 ± 2 kJ/mol
barrier: 316 ± 2 kJ/mol

reactant: CC1CCOC(=O)C1=O
product: C=CCCOC(O)=C=O
reaction energy: +251 ± 2 kJ/mol
barrier: 319 ± 2 kJ/mol

reactant: CCC1=C(C)N1.CSC(N)F
product: CC[C@]1(CS[C@@H](N)F)[NH2+][C-]1C
reaction energy: -29 ± 3 kJ/mol
barrier: 214 ± 3 kJ/mol